Computed reactions, easiest found (gas phase, no zero-point energy; relative to the pair in contact; products in contact)

Start: C=CC(=O)CSC.[Br-]

| product | barrier (kcal/mol) | reaction energy (kcal/mol) | kind |
|---|---|---|---|
| C=CC(=O)C[S-].CBr | 37.2 ± 0.6 | 31.6 ± 0.6 | substitution at carbon |
| C=CC([O-])(CBr)SC | 65.4 ± 0.6 | 35.8 ± 0.6 |  |

Start: CC(=O)/C=C\O.O=N[O-]

| product | barrier (kcal/mol) | reaction energy (kcal/mol) | kind |
|---|---|---|---|
| C/C([O-])=C/C(O)ON=O | 9.1 ± 0.7 | 7.1 ± 0.7 | addition |
| C=C([O-])/C=C\O.O=NO | 17.1 ± 0.6 | 16.6 ± 0.6 | hydrogen transfer between molecules |

Start: C=C[O-].CC(=O)/C=C\Br

| product | barrier (kcal/mol) | reaction energy (kcal/mol) | kind |
|---|---|---|---|
| C=CO.CC([O-])=C=CBr | 7.3 ± 0.6 | 2.7 ± 0.7 | hydrogen transfer between molecules |
| C=CO/C=C\C(C)=O.[Br-] | 11.0 ± 0.6 | -29.8 ± 0.7 | substitution at carbon |
| C=C([O-])/C=C\Br.C=CO | 11.3 ± 0.6 | 6.7 ± 0.6 | hydrogen transfer between molecules |
| C#CC(C)=O.CC=O.[Br-] | 16.5 ± 0.6 | -15.6 ± 0.7 | loss of bromide |
| C=COC([CH-]Br)C(C)=O | 21.5 ± 0.6 | 19.9 ± 0.6 | addition |

Start: CC(=O)/C=C\CCl.C[O-]

| product | barrier (kcal/mol) | reaction energy (kcal/mol) | kind |
|---|---|---|---|
| CC([O-])=C=CCCl.CO | 3.8 ± 0.6 | -3.0 ± 0.6 | hydrogen transfer between molecules |
| C=C1C=CCO1.CO.[Cl-] | 22.0 ± 0.7 | -33.1 ± 0.6 | loss of chloride |

Start: C=C(C)/C=C/C(C)=O.C[O-]

| product | barrier (kcal/mol) | reaction energy (kcal/mol) | kind |
|---|---|---|---|
| C=C(C)/C=C/C(=C)[O-].CO | 10.6 ± 0.4 | -6.0 ± 0.4 | hydrogen transfer between molecules |
| C=C(C)C(/C=C(\C)[O-])OC | 11.2 ± 0.4 | -7.0 ± 0.4 | addition |

Start: C=CC(=O)CBr.C[S-]

| product | barrier (kcal/mol) | reaction energy (kcal/mol) | kind |
|---|---|---|---|
| C=CC(=O)CSC.[Br-] | 2.0 ± 0.6 | -31.3 ± 0.6 | substitution at carbon |
| C=C/C([O-])=C/Br.CS | 16.0 ± 0.6 | 7.6 ± 0.6 | hydrogen transfer between molecules |

Start: CC(=O)/C=C\NC(C)=O.[C-]#N

| product | barrier (kcal/mol) | reaction energy (kcal/mol) | kind |
|---|---|---|---|
| C#N.C=C([O-])/C=C\NC(C)=O | 13.8 ± 0.8 | -2.2 ± 0.8 | hydrogen transfer between molecules |
| CC(=O)N[C@H]1[C@@H](C#N)[C@@]1(C)[O-] | 34.1 ± 0.8 | 9.2 ± 0.8 |  |

Start: C=CC(=O)Cc1ccc(F)cc1.C=C[O-]

| product | barrier (kcal/mol) | reaction energy (kcal/mol) | kind |
|---|---|---|---|
| C=C/C([O-])=C\c1ccc(F)cc1.C=CO | 12.0 ± 1.1 | 1.8 ± 1.1 | hydrogen transfer between molecules |

Start: C=CC(=O)CCCl.CC#[O+]

| product | barrier (kcal/mol) | reaction energy (kcal/mol) | kind |
|---|---|---|---|
| C=C/C(CCCl)=[O+]/C(C)=O | 1.2 ± 0.7 | -3.0 ± 0.7 | addition |

Start: CC(=O)/C=C/c1ccco1.[Cl-]

| product | barrier (kcal/mol) | reaction energy (kcal/mol) | kind |
|---|---|---|---|
| CC(=O)/C=C/C([O-])=C/C=C/Cl | 47.0 ± 0.8 | 22.1 ± 0.8 |  |
| CC(=O)C(Cl)C=C=C/C=C\[O-] | 57.8 ± 0.8 | 45.7 ± 0.8 |  |

Start: C=C(C)/C=C\C(C)=O.[N-]=[N+]=[N-]

| product | barrier (kcal/mol) | reaction energy (kcal/mol) | kind |
|---|---|---|---|
| C=C(C)/C=C\C1(C)N=N[N-]O1 | 31.6 ± 0.8 | 27.1 ± 0.8 | [3+2] cycloaddition |
| CC(=O)/C=C\C1(C)C[N-]1.N#N | 61.1 ± 2.2 | -8.5 ± 0.8 |  |

Start: C#CCC(=O)C=C.C[S-]

| product | barrier (kcal/mol) | reaction energy (kcal/mol) | kind |
|---|---|---|---|
| C#C/C=C(\[O-])C=C.CS | 7.4 ± 0.6 | -3.4 ± 0.6 | hydrogen transfer between molecules |
| C=C=CSC.C=C[C-]=O | 53.6 ± 0.6 | 45.8 ± 0.6 |  |